Easiest reactions found, calculated (electronic energies, gas phase; relative to separate molecules; closed-shell steps only; ±0.03 eV)

C=NCCN=N.NNC=C=O

| product | barrier (eV) | reaction energy (eV) | kind |
|---|---|---|---|
| N=NCCNCN(N)C=C=O | 1.88 | -0.84 | addition |